Calculated reactions, lowest barriers found (electronic energies, gas phase; products apart, ions in contact; closed-shell steps only)

Reactant: CS/C(=C/C(=O)[O-])C(=O)O
Product: C=[S+]c1cc([O-])oc1[O-].O
Barrier: 34.9 ± 0.7 kcal/mol
Reaction energy: 26.5 ± 2.1 kcal/mol

Reactant: C[C@H]1CN(S)[C@H]1C
Product: C/C=N\S.C=CC
Barrier: 54.4 ± 2.1 kcal/mol
Reaction energy: 13.7 ± 0.5 kcal/mol

Reactant: N#C/C(Cl)=C1/CCON1CBr
Product: N#C/C(Cl)=C(CCO)\N=C/Br
Barrier: 63.6 ± 0.8 kcal/mol
Reaction energy: -24.7 ± 0.8 kcal/mol